Lowest calculated barriers found (electronic energies, gas phase; reactants and products apart; closed-shell steps only; from a machine-learned potential, ±0.7 kcal/mol)

CN1C=CSSC1(Br)C#N

| product | barrier (kcal/mol) | reaction energy (kcal/mol) | kind |
|---|---|---|---|
| C/N=C/C=S.N#CC(=S)Br | 41 | 35 | retro-[4+2] cycloaddition |
| CN1[C@@H]2S[C@@H]2S[C@]1(Br)C#N | 52 | 4 |  |
| C=N/C=C\SSC(Br)=C=N | 72 | 32 |  |

* * *

CC(=O)N(C)C#CC=N

| product | barrier (kcal/mol) | reaction energy (kcal/mol) | kind |
|---|---|---|---|
| Cc1oc(C=N)[c-][n+]1C | 24 | 13 | ring closure (ring of 5) |
| C=C(O)N(C)C#CC=N | 72 | 24 | [1,3] hydrogen shift |
| C=C=O.CNC#CC=N | 78 | 40 | loss of ketene |

* * *

CB1C(CCl)=CC(=O)C1(C)N

| product | barrier (kcal/mol) | reaction energy (kcal/mol) | kind |
|---|---|---|---|
| C[B-]12[NH2+]C1(C)C(=O)C=C2CCl | 2 | -4 | ring closure (ring of 3) |
| C[B-]12CC1([NH3+])C(=O)C=C2CCl | 61 | 23 |  |

* * *

CC1=C=NCN1.Cc1nc(O)cn1C

| product | barrier (kcal/mol) | reaction energy (kcal/mol) | kind |
|---|---|---|---|
| CC1=NC(=O)[C@@H]([C@]2(C)C=NCN2)N1C | -11 | -74 | addition |

* * *

C#CC(C)(NN)C(C)C

| product | barrier (kcal/mol) | reaction energy (kcal/mol) | kind |
|---|---|---|---|
| C=C=C(C)NN.C=CC | 61 | 21 | loss of propene |
| C#C.CC(C)=C(C)NN | 66 | 25 | loss of acetylene |
| C#CC(C)=C(C)C.NN | 77 | 16 |  |

* * *

N=c1ccos1.O=C1CPC1=O

| product | barrier (kcal/mol) | reaction energy (kcal/mol) | kind |
|---|---|---|---|
| O=C1PCC1(O)NC1=C=COS1 | 23 | 18 | addition |
| N=C1CC(OC2=PCC2=O)OS1 | 26 | -16 | addition |
| O=C1PC[C@@]12NC1=C[C@@H](OS1)O2 | 50 | 47 | [4+2] cycloaddition |
| O=C1CP[C@@]12NC1=C[C@@H](OS1)O2 | 53 | 44 | [4+2] cycloaddition |